[1,5] hydrogen shift, calculated (electronic energies, gas phase; closed-shell steps only; from a machine-learned potential)

(barrier; kcal/mol)
C=CC1=C(C)CC1 → C/C=C1\CC=C1C: 79.7 ± 0.3
C/C(=C\N[O-])[S+]=O → C=C(/C=[NH+]\O)S[O-]: 41.9 ± 2.1
CC1=C(O)C(S)=NCC1 → CC1=CCNC(S)=C1O: 51.4 ± 0.6
BO/C(C=C)=C(/F)C=C → BOC(=C=C)/C(F)=C/C: 93.9 ± 0.6
C/C(N)=C(/F)C=S → CC(=N)/C(F)=C/S: 61.2 ± 0.6
CC1CC=NC=C1O → C[C@H]1C=CN=C[C@H]1O: 45.3 ± 0.6